Isomers, calculated energies in kJ/mol (gas phase, no zero-point energy; best shapes found; machine-learned potential, ±3 kJ/mol)

C=C(C(N)=O)[SiH](C)C(C)=O  0
C=C(O)[SiH](C)C(=C)C(N)=O  10
C=C(C(=N)O)[SiH](C)C(C)=O  52
C=C1C(=N)O[C@@](C)(O)[Si@H]1C  55
C=C1C(=N)O[C@@](C)(O)[Si@@H]1C  57
CC(=O)/[Si](C)=C(\C)C(N)=O  64
C=C1O[C@@](N)(O)C(=C)[Si@H]1C  86
C=C(C(=[NH2+])O)/[Si](C)=C(/C)[O-]  197

---

N=C(P)C(Cl)P=S  0
PC1=C(Cl)P(S)N1  4
N=C(P)/C(Cl)=P/S  24
P=C1[NH2+]P(S)[C-]1Cl  104

---

CCC1CCC/C1=C(\C)F  0
C=C[C@@H](CC)C(=C)[C@@H](C)F  83
C=C[C@@H](CC)C(=C)[C@H](C)F  87

---

C[C@@H]1[C@H]2C[C@@H](S[C@@H]1Cl)[C@H]2C  0
C=C[C@@H](C)[C@@H](Cl)S/C=C\C  39
C[C@H]([C@H]1C=C[C@H]1C)[C@H](S)Cl  69